Calculated reactions, lowest barriers found (gas phase, no zero-point energy; relative to separate molecules)

{"reactant": "NNC(=O)S.OP1CCC1=S", "reactions_kcal_mol": [{"product": "NNC(=O)SP(O)CCC=S", "reaction_energy": -29, "barrier": 39, "error": 2}, {"product": "[O-]/C(S)=N\\[NH2+]P(O)CCC=S", "reaction_energy": -11, "barrier": 48, "error": 1}]}